Computed reactions and barriers (electronic energies, gas phase; relative to separate molecules; products apart, ions in contact; closed-shell steps only; machine-learned potential)

ClSC/[CH:4]=C/[PH2:3].N#CC(=O)[CH:2]=[CH2:1] → N#CC(=O)[C@@H:2]([CH3:1])[C@H:4](C=[PH:3])CSCl (addition): broken P3-H5; formed C1-H5, C2-C4; energy change -0.99 ± 0.04 eV; activation energy 0.79 ± 0.04 eV

C=C[C:1](C#N)=[O:2].ClSC/[CH:4]=C/[PH2:3] → C=C[C@@H:1](C#N)[O:2][C@H:4](C=[PH:3])CSCl (addition): broken P3-H5; formed C1-H5, O2-C4; energy change -0.17 ± 0.04 eV; activation energy 1.37 ± 0.04 eV

FC(Br)[C:2](Cl)=[CH2:1].S[CH2:3]C1=[CH:4]CO1 → F[C@H](Br)[C@H:2](Cl)[CH2:1][C@@H:4]1CO/C1=[CH:3]\S (addition): broken C3-H5; formed C1-C4, C2-H5; energy change -1.46 ± 0.04 eV; activation energy 1.39 ± 0.04 eV

F[CH:2](Br)C(Cl)=[CH2:1].SC[C:3]1=[CH:4]CO1 → F/[C:2](Br)=C(/Cl)[CH2:1][C:3]1(CS)OC[CH2:4]1 (addition): broken C2-H5; formed C1-C3, H5-C4; energy change -1.21 ± 0.04 eV; activation energy 1.62 ± 0.04 eV

FC(Br)[C:2](Cl)=[CH2:1].SC[C:3]1=C[CH2:4]O1 → F[C@H](Br)[C@@H:2](Cl)[CH2:1][C@@:3]1(CS)C=[CH:4]O1 (addition): broken C4-H5; formed C1-C3, C2-H5; energy change -1.22 ± 0.04 eV; activation energy 1.62 ± 0.04 eV

FC(Br)[C:2](Cl)=[CH2:1].SC[C:3]1=C[CH2:4]O1 → F[C@H](Br)[C@H:2](Cl)[CH2:1][C@:3]1(CS)C=[CH:4]O1 (addition): broken C4-H5; formed C1-C3, C2-H5; energy change -1.16 ± 0.04 eV; activation energy 1.65 ± 0.04 eV

FC(Br)[C:2](Cl)=[CH2:1].SC[C:3]1=C[CH2:4]O1 → F[C@H](Br)[C@:2](Cl)([CH3:1])[C@:3]1(CS)C=[CH:4]O1 (addition): broken C4-H5; formed C1-H5, C2-C3; energy change -1.01 ± 0.04 eV; activation energy 1.95 ± 0.04 eV

O[CH2:2][OH+:1]CF → FC[OH:1].[OH+]=[CH2:2] (dissociation): broken O1-C2; energy change -0.18 ± 0.02 eV; activation energy 0.34 ± 0.02 eV

FC[OH+:1]C[OH:2] → FC[O:1]C[OH2+:2] ([1,3] hydrogen shift): broken O1-H3; formed H3-O2; energy change -0.14 ± 0.02 eV; activation energy 1.25 ± 0.02 eV

OC[OH+:2][CH2:1][F:3] → OC[O+:2]=[CH2:1].[FH:3] (loss of hydrogen fluoride): broken C1-F3, O2-H4; formed F3-H4; energy change -0.11 ± 0.02 eV; activation energy 1.63 ± 0.02 eV

CO/[C:4](C)=C\[CH:3](O)[CH2:2][CH2:1]C → CO[CH:4](C)/C=[CH:3]\O.C[CH:1]=[CH2:2] (loss of propene): broken C1-H5, C2-C3; formed C4-H5; energy change 0.95 ± 0.02 eV; activation energy 2.65 ± 0.02 eV

CC[CH2:1][CH:2](/C=C(/C)OC)[OH:3] → CC/[CH:1]=[CH:2]\C=C(\C)OC.[OH2:3] (loss of water): broken C1-H4, C2-O3; formed O3-H4; energy change 0.40 ± 0.02 eV; activation energy 3.17 ± 0.02 eV

CCC[CH:1]([OH:2])/[CH:3]=C(/C)OC → CCC[CH:1]=[C:3]=C(C)OC.[OH2:2] (loss of water): broken C1-O2, C3-H4; formed O2-H4; energy change 1.00 ± 0.02 eV; activation energy 3.41 ± 0.02 eV

CC[CH2:1][CH:2](/C=C(/C)OC)[OH:3] → CC[CH3:1].CO/C(C)=C\[CH:2]=[O:3] (fragmentation): broken C1-C2, O3-H4; formed C1-H4; energy change 0.40 ± 0.02 eV; activation energy 3.84 ± 0.02 eV

CC[CH2:1][CH:2](/C=C(/C)OC)[OH:3] → CC[CH:1]([CH2:2]/C=C(/C)OC)[OH:3] (rearrangement): broken C1-H4, C2-O3; formed C1-O3, C2-H4; energy change -0.10 ± 0.02 eV; activation energy 4.31 ± 0.02 eV

CC(C)[N:2](C(C#N)=[CH2:1])[O:3][CH3:4] → CC(C)/[N:2]=C(/C#N)[CH3:1].[O:3]=[CH2:4] (loss of formaldehyde): broken N2-O3, C4-H5; formed C1-H5; energy change -0.95 ± 0.03 eV; activation energy 1.62 ± 0.03 eV

CO[N:2](C(C#N)=[CH2:1])[CH:3](C)[CH3:4] → CO/[N:2]=C(/C#N)[CH3:1].C[CH:3]=[CH2:4] (loss of propene): broken N2-C3, C4-H5; formed C1-H5; energy change 0.49 ± 0.03 eV; activation energy 2.30 ± 0.03 eV

C=C(C#N)[N:1]([O:2]C)[CH:3](C)C → C=C(C#N)[N:1]=[C:3](C)C.C[OH:2] (loss of methanol): broken N1-O2, C3-H4; formed O2-H4; energy change -0.89 ± 0.03 eV; activation energy 2.73 ± 0.03 eV

C=C(N(O[CH3:3])C(C)C)[C:1]#[N:2] → C=C1N(C(C)C)O[CH2:3][C:1]1=[NH:2] (rearrangement): broken C3-H4; formed C1-C3, N2-H4; energy change -0.08 ± 0.03 eV; activation energy 4.18 ± 0.03 eV

CON(C(C)[CH3:3])[C:2](C#N)=[CH2:1] → CON1[C@@H](C)[CH2:3][CH2:1][C@@H:2]1C#N (rearrangement): broken C3-H4; formed C1-C3, C2-H4; energy change -0.57 ± 0.03 eV; activation energy 4.63 ± 0.03 eV

C(=[S:1])[CH:2]1N[S:3]1.C1N=C([S-:4])[CH:5]=[O+]1 → C1=[CH:2]/N[S:3][CH:5]2OCN=C2[S:4][S:1]/1 (two become one): broken C2-S3; formed S1-S4, S3-C5; energy change -2.34 ± 0.03 eV; activation energy -0.21 ± 0.04 eV